Isomers, calculated energies in kcal/mol (gas phase, no zero-point energy; best shapes found; from a machine-learned potential, ±0.5 kcal/mol)

isomer,energy
CNNC(=O)C[SiH3],0.0
CNOC(=N)C[SiH3],27.4
CN1OC1(N)C[SiH3],37.8